Computed reactions and their energies (gas phase, electronic energies; relative to separate molecules; products apart, ions in contact; closed-shell steps only; machine-learned potential, ±0.6 kcal/mol)

Reactions of N=C1NC=C1F.N=CC1(Cl)CO1
→ N=C1N=C[C@@]1(F)[C@@H](N)[C@]1(Cl)CO1: ΔE -30 kcal/mol  (addition)
→ N=C1N=C[C@@]1(F)NC[C@@]1(Cl)CO1: ΔE -28 kcal/mol  (addition)
→ N=CC(=O)C[NH+]1C=C(F)C1=N.[Cl-]: ΔE -8 kcal/mol
→ FC1=C2N[C@@H]1N[C@@H]([C@@]1(Cl)CO1)N2: ΔE 26 kcal/mol  ([4+2] cycloaddition)
Reactions of CP(CN)C1(C)CCON1
→ CC12CCOP1(C)(CN)N2: ΔE -22 kcal/mol
Reactions of Cc1[nH+][si](C)n([O-])c1C
→ C/C([NH-])=C(\C)[N+]1=[Si](C)O1: ΔE 20 kcal/mol  ([1,5] shift of a group)
Reactions of COO/C(C(=O)C=O)=C(/N)S
→ C=O.NC(S)C(=O)C(=O)C=O: ΔE -37 kcal/mol  (loss of formaldehyde)
Reactions of C=N/N=C(/S)C#CS
→ C=[NH+]/N=C(/S)C#C[S-]: ΔE 0 kcal/mol  ([1,6] hydrogen shift)
→ C=NNC(=S)C#CS: ΔE -7 kcal/mol  ([1,3] hydrogen shift)
→ C=[N+]1N=C([S-])/C1=C/S: ΔE -2 kcal/mol
Reactions of C#C/C(S)=N/C.CN1OC1Br
→ Br.C#CC(=S)N(C)N(C)C=O: ΔE -54 kcal/mol
→ CNC(S)=C=CCN1OC1Br: ΔE -18 kcal/mol  (addition)
Reactions of CC1=[B-](C=[NH2+])CN1C=N
→ C=C1/[B-](=C/N)CN1C=[NH2+]: ΔE 22 kcal/mol  ([1,5] hydrogen shift)
→ CC1B(C=N)CN1C=N: ΔE 3 kcal/mol  ([1,4] hydrogen shift)
→ CC1=[N+](C=N)C2[BH-]1C2N: ΔE 26 kcal/mol
→ C#N.CC1=[B-](C=[NH2+])CN1: ΔE 18 kcal/mol  (loss of hydrogen cyanide)
→ C=C1/[B-](=C\N)C[NH+]1C=N: ΔE 35 kcal/mol  ([1,3] hydrogen shift)
Reactions of C=CCC(C)=C=CNC
→ C=CCC(C#CC)NC: ΔE 2 kcal/mol  ([3,3] sigmatropic shift)
→ CN/C=C1\CCC=C1C: ΔE -37 kcal/mol
→ C=C=C(C)CC=C.C=N: ΔE 19 kcal/mol
→ CNC1C=C(C)C=CC1: ΔE -33 kcal/mol